Lowest calculated barriers found (electronic energies, gas phase; reactants and products apart)

# C=NOSC#CCl
* O=NCC(Cl)=C=S, activation energy 87 ± 2 kJ/mol   energy change -89 ± 2 kJ/mol  ([3,3] sigmatropic shift)
# CCNNC(O)(Cl)CC
* CCNNC(=O)CC.Cl, activation energy 27 ± 3 kJ/mol   energy change -21 ± 3 kJ/mol  (loss of hydrogen chloride)
* CCN/N=C(\Cl)CC.O, activation energy 252 ± 3 kJ/mol   energy change 19 ± 3 kJ/mol  (loss of water)
* CCN/N=C(/O)CC.Cl, activation energy 283 ± 3 kJ/mol   energy change 28 ± 3 kJ/mol  (loss of hydrogen chloride)
* CC=N.CCC(N)(O)Cl, activation energy 361 ± 3 kJ/mol   energy change -38 ± 3 kJ/mol
# ClC1=N[C@H]2C[C@@H]1CN2
* C=N.ClC1=CCC=N1, activation energy 168 ± 2 kJ/mol   energy change 121 ± 2 kJ/mol  (retro-[4+2] cycloaddition)
* C=NC1CC=C(Cl)N1, activation energy 234 ± 2 kJ/mol   energy change 55 ± 2 kJ/mol
* N=C(Cl)C1CC=NC1, activation energy 244 ± 3 kJ/mol   energy change -18 ± 2 kJ/mol
* N=C[C@H]1CC=N[C@@H]1Cl, activation energy 270 ± 2 kJ/mol   energy change 7 ± 2 kJ/mol
* ClC1=N[C@H]2[CH-][C@@H]1C[NH2+]2, activation energy 319 ± 3 kJ/mol   energy change 278 ± 2 kJ/mol  (hydrogen shift)
# F.O=C(O)CCC(=O)F
* O=C(F)CCC(O)(O)F, activation energy 140 ± 3 kJ/mol   energy change 10 ± 3 kJ/mol  (addition)
* O=C(O)CCC(O)(F)F, activation energy 159 ± 3 kJ/mol   energy change -23 ± 3 kJ/mol  (addition)
* O.O=C(F)CCC(=O)F, activation energy 162 ± 3 kJ/mol   energy change 28 ± 3 kJ/mol
# C#CCCC(=O)F.c1ccoc1
* O=C(F)CC=C=CC1C=COC1, activation energy 179 ± 4 kJ/mol   energy change -24 ± 4 kJ/mol  (addition)
* C#CC/C=C(/F)OC1C=COC1, activation energy 207 ± 4 kJ/mol   energy change 114 ± 4 kJ/mol  (addition)
# B/C=C/C(=O)/C(C)=C/O
* C/C(=C\O)C(=O)C1BC1, activation energy 186 ± 3 kJ/mol   energy change 35 ± 3 kJ/mol
* B/C=C/C(=O)C(C)C=O, activation energy 315 ± 3 kJ/mol   energy change -6 ± 3 kJ/mol
# O=C(F)CB(O)O.[SiH4]
* F[SiH3].O=CCB(O)O, activation energy 171 ± 2 kJ/mol   energy change -139 ± 2 kJ/mol
* OB(O)CC(F)O[SiH3], activation energy 184 ± 2 kJ/mol   energy change -120 ± 2 kJ/mol  (addition)
# O=C(F)CO
* C=O.F.[C-]#[O+], activation energy 208 ± 1 kJ/mol   energy change 110 ± 2 kJ/mol
* OC1(F)CO1, activation energy 272 ± 1 kJ/mol   energy change 115 ± 1 kJ/mol
* F.O=C=CO, activation energy 279 ± 1 kJ/mol   energy change 181 ± 1 kJ/mol  (loss of hydrogen fluoride)
* O/C=C(/O)F, activation energy 338 ± 2 kJ/mol   energy change 110 ± 2 kJ/mol  ([1,3] hydrogen shift)
* OCF.[C-]#[O+], activation energy 352 ± 1 kJ/mol   energy change 64 ± 2 kJ/mol  (loss of carbon monoxide)
* O=C(O)CF, activation energy 358 ± 1 kJ/mol   energy change -12 ± 1 kJ/mol
# NP1C[SiH2]CCC1CS
* C=PC(CS)CC[SiH2]N, activation energy 167 ± 3 kJ/mol   energy change 84 ± 3 kJ/mol
* N.SCC1CC[SiH2]C=P1, activation energy 238 ± 3 kJ/mol   energy change 126 ± 3 kJ/mol  (loss of ammonia)
* C=C1CC[SiH2]CP1N.S, activation energy 283 ± 3 kJ/mol   energy change 78 ± 3 kJ/mol  (loss of hydrogen sulfide)
* C=S.NP1CCC[SiH2]C1, activation energy 340 ± 3 kJ/mol   energy change 114 ± 3 kJ/mol
* C[SiH2]CCC(CS)P=N, activation energy 349 ± 3 kJ/mol   energy change 108 ± 3 kJ/mol
* N=PC[SiH2]CCCCS, activation energy 356 ± 3 kJ/mol   energy change 93 ± 3 kJ/mol
# C=CC(=C)C.O=C(F)CC1CCC1
* CC1=CCOC(F)(CC2CCC2)C1, activation energy 146 ± 4 kJ/mol   energy change -64 ± 4 kJ/mol  ([4+2] cycloaddition)
* C=C(C)C(C)O/C(F)=C\C1CCC1, activation energy 183 ± 4 kJ/mol   energy change 45 ± 4 kJ/mol  (addition)
* C=C=C(C)CC(O)(F)CC1CCC1, activation energy 194 ± 4 kJ/mol   energy change 30 ± 4 kJ/mol  (addition)
* C/C=C(/C)CC1(CC(=O)F)CCC1, activation energy 242 ± 9 kJ/mol   energy change -97 ± 4 kJ/mol  (addition)
# O=C(F)Cc1ccc(Cl)cc1.O=CO
* O=COC(O)(F)Cc1ccc(Cl)cc1, activation energy 58 ± 4 kJ/mol   energy change -19 ± 4 kJ/mol  (addition)
* O=CO[C@H]1C=C(Cl)C=C[C@@H]1CC(=O)F, activation energy 234 ± 4 kJ/mol   energy change 77 ± 4 kJ/mol  (addition)
* O=COC1(CC(=O)F)C=CC(Cl)=CC1, activation energy 274 ± 4 kJ/mol   energy change 84 ± 4 kJ/mol  (addition)
# CSCC(=O)F.c1ccoc1
* CSC[C@]1(F)O[C@@H]2C=C[C@H]1O2, activation energy 137 ± 3 kJ/mol   energy change 63 ± 3 kJ/mol  ([4+2] cycloaddition)
* CS/C=C(\F)OC1C=COC1, activation energy 195 ± 3 kJ/mol   energy change 109 ± 3 kJ/mol  (addition)
* CS/C=C(\F)OC1CC=CO1, activation energy 205 ± 3 kJ/mol   energy change 86 ± 3 kJ/mol  (addition)
* CS[C@]1(F)C[C@@H]2C=CO[C@@H]2O1, activation energy 262 ± 3 kJ/mol   energy change -16 ± 3 kJ/mol
* O=C(F)CSCC1C=CCO1, activation energy 272 ± 3 kJ/mol   energy change -12 ± 3 kJ/mol  (addition)